Easiest reactions found, calculated (gas phase, electronic energies; relative to separate molecules; machine-learned potential, ±0.04 eV)

**C#N.O=C1C=C(C2CO2)C(=O)N1**
1. N=COC1=NC(=O)C=C1C1CO1; ΔE = 0.73 eV, activation energy 1.49 eV
2. N=CC1C(=O)NC(=O)/C1=C1\CO1; ΔE = -0.19 eV, activation energy 1.88 eV
3. O=C1NC2=C[C@@]1([C@H]1CO1)N=CO2; ΔE = 2.85 eV, activation energy 3.18 eV


**C#N.O=C1C=C(CO)C(=O)N1**
1. N=CC1C(=O)NC(=O)/C1=C/O; ΔE = -0.64 eV, activation energy 1.53 eV
2. C=NC1C(=O)NC(=O)/C1=C/O; ΔE = -0.46 eV, activation energy 1.84 eV
3. O=C1NC2=CC1(CO)N=CO2; ΔE = 2.88 eV, activation energy 3.23 eV
4. O=C1NC2=C(CO)C1N=CO2; ΔE = 2.91 eV, activation energy 3.31 eV


**C#N.C=C(C)C1=CC(=O)NC1=O**
1. C=C(C)C1=CC(=O)N=C1OC=N; ΔE = 0.73 eV, activation energy 1.50 eV
2. CC(C)=C1C(=O)NC(=O)C1C#N; ΔE = -1.09 eV, activation energy 1.58 eV
3. C=C(C)C12C=C(NC1=O)OC=N2; ΔE = 2.99 eV, activation energy 3.31 eV